Isomers, calculated energies in kcal/mol (electronic energies, gas phase; best shapes found; ±0.5 kcal/mol)

| isomer | energy |
|---|---|
| CC(=N)CCCF | 0.0 |
| C/C(N)=C/CCF | 1.9 |
| C=C([NH3+])[CH-]CCF | 64.1 |